[R]C(=O)CCC=O ([1,3] hydrogen shift): computed barriers for 25 substituents R (electronic energies, gas phase; closed-shell steps only; lowest routes found)

R = hydroxy: O=CCCC(=O)O → O=C(O)C/C=C/O

| R | barrier (kcal/mol) | reaction energy (kcal/mol) |
|---|---|---|
| chloro | 70.2 ± 0.5 | 9.2 ± 0.5 |
| methylsulfonyl | 70.4 ± 0.7 | 9.3 ± 0.7 |
| carbamoyl | 70.7 ± 0.6 | 9.7 ± 0.6 |
| vinyl | 70.8 ± 0.3 | 10.1 ± 0.3 |
| acetyl | 71.2 ± 0.4 | 10.2 ± 0.4 |
| 2-thienyl | 71.2 ± 0.8 | 10.1 ± 0.8 |
| methoxymethyl | 71.2 ± 0.4 | 10.4 ± 0.4 |
| fluoro | 71.3 ± 0.5 | 9.4 ± 0.5 |
| cyano | 71.4 ± 0.6 | 9.6 ± 0.6 |
| amino | 71.4 ± 0.5 | 10.8 ± 0.5 |
| hydroxy | 71.5 ± 0.3 | 9.9 ± 0.3 |
| ethynyl | 71.5 ± 0.3 | 9.8 ± 0.3 |
| bromo | 71.5 ± 0.5 | 9.0 ± 0.5 |
| trifluoromethyl | 71.6 ± 0.7 | 9.8 ± 0.7 |
| formyl | 71.8 ± 0.3 | 10.1 ± 0.3 |
| methoxy | 71.9 ± 0.4 | 10.0 ± 0.3 |
| carboxymethyl | 71.9 ± 0.4 | 11.2 ± 0.4 |
| isopropenyl | 72.0 ± 0.4 | 10.2 ± 0.4 |
| aminomethyl | 72.0 ± 0.6 | 11.7 ± 0.6 |
| allyl | 72.0 ± 0.4 | 10.4 ± 0.4 |
| oxiranyl | 72.6 ± 0.4 | 11.4 ± 0.4 |
| ethyl | 73.2 ± 0.4 | 11.5 ± 0.3 |
| 2-hydroxyethyl | 73.3 ± 0.4 | 12.2 ± 0.4 |
| carboxy | 75.2 ± 0.4 | 13.7 ± 0.4 |
| acetamido | 77.5 ± 0.7 | 14.5 ± 0.7 |